Computed reactions and barriers (gas phase, no zero-point energy; reactants and products apart; closed-shell steps only)

N[C@H]1C[C@@H:3](C=[S:4])[O:2]C(O)=[CH:1]1>>N[C@H]1C[CH:3]=C[S:4][C@@H:1]1C(O)=[O:2]
broken O2–C3; formed C1–S4
barrier 106 ± 3 kJ/mol, energy change -137 ± 3 kJ/mol

N[C@H]1C[C@@H:3](C=S)[O:2]C(O)=[CH:1]1>>N[C@H]1C[C@@H:3](C=S)[C@@H:1]1C(O)=[O:2]
broken O2–C3; formed C1–C3
barrier 136 ± 9 kJ/mol, energy change -50 ± 3 kJ/mol

N[C@@H]1C=[C:1]([OH:2])[O:3][C@H](C=S)C1>>N[C@H](C=[C:1]=[O:2])C[C@@H](C=S)[OH:3]
broken C1–O3, O2–H4; formed O3–H4
barrier 205 ± 3 kJ/mol, energy change 53 ± 3 kJ/mol

* * *

CS[C@H](N)C[C@:1](SN)([OH:2])[Cl:3]>>CSC(N)C[C:1](SN)=[O:2].[ClH:3]
broken C1–Cl3, O2–H4; formed Cl3–H4
barrier 103 ± 3 kJ/mol, energy change 7 ± 3 kJ/mol

CS[C@H](N)C[C@@:1](Cl)([OH:2])[S:3]N>>CSC(N)C[C:1](Cl)=[O:2].N[SH:3]
broken C1–S3, O2–H4; formed S3–H4
barrier 208 ± 3 kJ/mol, energy change 47 ± 3 kJ/mol

CS[C@H:1]([NH2:2])[CH2:3][C@](O)(Cl)SN>>CS/[CH:1]=[CH:3]/C(O)(Cl)SN.[NH3:2]
broken C1–N2, C3–H4; formed N2–H4
barrier 266 ± 3 kJ/mol, energy change 86 ± 3 kJ/mol

CS[C@H](N)[CH2:1][C@:2](Cl)(SN)[OH:3]>>CSC(N)/[CH:1]=[C:2](\Cl)SN.[OH2:3]
broken C1–H4, C2–O3; formed O3–H4
barrier 343 ± 3 kJ/mol, energy change 85 ± 3 kJ/mol

* * *

CCC/C(=[CH:1]/N)[O:2][P:3](C)[SH:4]>>CCCC([CH2:1]N)=[O:2].C[P:3]=[S:4]
broken O2–P3, S4–H5; formed C1–H5
barrier 134 ± 3 kJ/mol, energy change 90 ± 3 kJ/mol

CCC/C(=C/N)[O:1][P:2](C)[SH:3]>>CCC/C(=C/N)[OH:1].C[P:2]=[S:3]
broken O1–P2, S3–H4; formed O1–H4
barrier 156 ± 3 kJ/mol, energy change 116 ± 3 kJ/mol

CC[CH2:1]/[C:2](=C/N)[O:3]P(C)S>>CC[CH:1]=[C:2]=CN.CP(S)[OH:3]
broken C1–H4, C2–O3; formed O3–H4
barrier 328 ± 3 kJ/mol, energy change 134 ± 3 kJ/mol

* * *

CC1([CH:4]=[CH2:3])NO1.CSC(C#[N:1])=[O:2]>>CSC1=C=[N:1][CH2:3][C@H:4]([C@]2(C)NO2)[O:2]1
formed N1–C3, O2–C4
barrier 243 ± 4 kJ/mol, energy change 158 ± 4 kJ/mol

* * *

C1[CH:4]=[C:3]([O:2][F:1])[CH2:5]1.O/[CH:6]=[CH:7]/C1CC1>>O[C@@H:6]1[C@@H:4](C[CH:5]=[C:3]=[O:2])[C@H:7]1C1CC1.[FH:1]
broken F1–O2, C3–C4, C5–H8; formed F1–H8, C4–C6, C4–C7
barrier 23 ± 9 kJ/mol, energy change -389 ± 4 kJ/mol

* * *

CCS[C:1]1(Br)[CH2:2][CH2:3]1>>CCS[CH:1](Br)[CH:3]=[CH2:2]
broken C1–C2, C3–H4; formed C1–H4
barrier 272 ± 2 kJ/mol, energy change -21 ± 2 kJ/mol

CCS[C:1]1(Br)[CH2:2][CH2:3]1>>CCS/[C:1](Br)=[CH:3]\[CH3:2]
broken C1–C2, C3–H4; formed C2–H4
barrier 273 ± 2 kJ/mol, energy change -38 ± 2 kJ/mol